Computed reactions, easiest found (electronic energies, gas phase; machine-learned potential, ±1 kcal/mol)

# C=CC(O/C=C/C(=O)OC)[Si](C)(C)C
→ COC(=O)C(C=O)C/C=C\[Si](C)(C)C: Ea = 33.3 kcal/mol, reaction energy -13.1 kcal/mol